Lowest calculated barriers found (electronic energies, gas phase; reactants and products apart)

reaction, reaction energy, barrier (kJ/mol)
C#C[C@@H](C)[C@](F)(C#C)C#N -> C#CC(F)=C=NC=C=CC | 118 ± 3 | 214 ± 3
C#C[C@@H](C)[C@](F)(C#C)C#N -> C#CC=C.C=C=C(F)C#N | 92 ± 3 | 237 ± 3
C[Se](=O)CCC(F)F -> [CH2-][Se+](O)CCC(F)F | 85 ± 3 | 178 ± 2
C[Se](=O)CCC(F)F -> C[Se+](O)[CH-]CC(F)F | 82 ± 3 | 178 ± 3
C[Se](=O)CCC(F)F -> [CH2-][Se+](C)OCC(F)F | 117 ± 2 | 360 ± 2
C[Se](=O)CCC(F)F -> C[Se]CCC(O)(F)F | -173 ± 2 | 420 ± 2
C[Se](=O)CCC(F)F -> C[Se](=O)CC(F)CF | 41 ± 2 | 441 ± 3
CC(F)(S)CF.COc1coc(=O)s1 -> CO[C@@]1(S[C@@](C)(F)CF)COC(=O)S1 | -71 ± 4 | 122 ± 4
CC(F)(S)CF.COc1coc(=O)s1 -> COC1=CO[C@@](O)(C[C@](F)(S)CF)S1 | 33 ± 4 | 363 ± 4
C/C(Cl)=N/N.C=C1CC1CP -> C[C@@](Cl)(C[C@@H]1C[C@H]1CP)N=N | -104 ± 3 | 159 ± 3
C/C(Cl)=N/N.C=C1CC1CP -> C[C@@](Cl)(C[C@H]1C[C@H]1CP)N=N | -103 ± 3 | 163 ± 3
C/C(Cl)=N/N.C=C1CC1CP -> C[C@@](Cl)(N=N)[C@]1(C)C[C@@H]1CP | -96 ± 3 | 184 ± 3
C=C(CCl)OCNO -> C=NO.CC(=O)CCl | -19 ± 2 | 142 ± 2
C=C(CCl)OCNO -> CC1(CCl)OCNO1 | -66 ± 2 | 204 ± 2
C=C(CCl)OCNO -> C=C(O)CCl.C=NO | 24 ± 2 | 208 ± 2
C=C(CCl)OCNO -> C=C(CCl)OC=N.O | -124 ± 2 | 282 ± 2
CN(C)N=C(Cl)Cl -> C=[N+](C)[N-]C(Cl)Cl | 51 ± 2 | 186 ± 2
C=C(O)C(C)C(F)=C=NC -> C/N=C1\C[C@@]2(O)[C@@H](C)[C@@]12F | 9 ± 3 | 117 ± 3
C=C(O)C(C)C(F)=C=NC -> C=C1O/C(=N\C)[C@@H](F)[C@H]1C | -142 ± 3 | 167 ± 3
C=C(O)C(C)C(F)=C=NC -> C=C1O/C(=N\C)[C@@H](F)[C@@H]1C | -141 ± 3 | 167 ± 3
C=C(O)C(C)C(F)=C=NC -> C/C=C(F)/C=N/C.C=C=O | -6 ± 3 | 172 ± 3
C=C(O)C(C)C(F)=C=NC -> C=C1OC(NC)=C(F)C1C | -81 ± 3 | 205 ± 3
C=C(O)C(C)C(F)=C=NC -> C=C(O)C(C)=C=C=NC.F | 49 ± 3 | 302 ± 3
C=C(O)C(C)C(F)=C=NC -> C#CO.C/C=C(F)/C=N/C | 135 ± 3 | 323 ± 3
BC(F)C(=C)F.NC1CP1O -> B[C@@H](F)[C@@](C)(F)N[C@@H]1CP1O | -115 ± 3 | 205 ± 3
BC(F)C(=C)F.NC1CP1O -> B[C@@H](F)[C@@](C)(F)OP1C[C@H]1N | -88 ± 3 | 208 ± 3
NCC(F)NCO -> F.NC/C=N/CO | 79 ± 2 | 119 ± 2
NCC(F)NCO -> F.N/C=C\NCO | 75 ± 2 | 154 ± 2
NCC(F)NCO -> C=O.NCC(N)F | 78 ± 2 | 216 ± 2
NCC(F)NCO -> C=NC(F)CN.O | 72 ± 2 | 252 ± 2
C/C=C/C(O)(CCC)NO -> C/C=C/C(CCC)=[NH+]\[O-].O | 37 ± 3 | 155 ± 3
C/C=C/C(O)(CCC)NO -> C/C=C/NC(=O)CCC.O | -186 ± 3 | 229 ± 3
C/C=C/C(O)(CCC)NO -> CCC[C@@]1(O)[C@H](CC)N1O | 44 ± 3 | 275 ± 3
C/C=C/C(O)(CCC)NO -> C/C=[C-]/C(O)(CCC)[NH2+]O | 270 ± 3 | 320 ± 3
C/C=C/C(O)(CCC)NO -> C=CC.CCCC(=O)NO | 11 ± 3 | 322 ± 3
C/C=C/C(O)(CCC)NO -> C/C=C/C(=O)NO.CCC | -2 ± 3 | 377 ± 3
C[Se](=O)CCc1ccco1 -> C=Cc1ccco1.C[Se]O | 2 ± 3 | 105 ± 3
C[Se](=O)CCc1ccco1 -> C[Se]CCC(=O)/C=C\C=O | -76 ± 3 | 273 ± 3
C[Se](=O)CCc1ccco1 -> C[Se](=O)C/C=C1\C=CCO1 | 54 ± 3 | 369 ± 3
ClC1CNN1 -> C1=NNC1.Cl | 48 ± 1 | 105 ± 2
ClC1CNN1 -> [NH-]/[NH+]=C\CCl | 6 ± 1 | 190 ± 2